Lowest calculated barriers found (gas phase, electronic energies; reactants and products apart; closed-shell steps only; machine-learned potential)

product, barrier, reaction energy (kcal/mol)

Start: C=C(C)C1(Br)COC(=O)NN1
Br.C=C(C)C1=NNC(=O)OC1	18 ± 1	1 ± 1  (loss of hydrogen bromide)
C=C(C)C(Br)(CO)NN=C=O	75 ± 1	15 ± 1
C=C(C)NC1(Br)COC(=O)N1	91 ± 2	-29 ± 1

Start: C/[O+]=C\c1ccc(C)cc1
C=[O+]/C=C1/C=CC(C)=CC1	68 ± 1	46 ± 1  ([1,5] hydrogen shift)

Start: C[Si]1(C)CC1=N
C=[Si](C)C.[C-]#[NH+]	22 ± 1	24 ± 1  (retro-[2+1] cycloaddition)

Start: C=C(Cl)C/C(=N\C)SC
C=N[C@]1(SC)C[C@@]1(C)Cl	47 ± 1	12 ± 1
C=C=C/C(=N\C)SC.Cl	71 ± 1	28 ± 1  (loss of hydrogen chloride)
C#CC/C(=N\C)SC.Cl	72 ± 1	31 ± 1  (loss of hydrogen chloride)

Start: C/C=C(/O)C#N.CN[C@H]1O[C@H]1F
CN[C@H]1O[C@H](C)[C@](O)(C#N)[C@H]1F	71 ± 2	-38 ± 1

Start: CN(C)c1nnc(F)o1.SC/N=N/S
CN(C)C1=NNC(F)(N(CS)N=S)O1	16 ± 1	-16 ± 1  (addition)

Start: C#CSC(/C=C/C)=C/C
CC=C=CC(C)C=C=S	31 ± 1	-1 ± 1  ([3,3] sigmatropic shift)

Start: CCN(O)C1=CC1
C=C[C]N(O)CC	32 ± 1	-9 ± 1  (ring opening)
C=C.ON=C1CC1	50 ± 1	-1 ± 1  (loss of ethylene)
CC/N=C1/CC1O	50 ± 2	-45 ± 1  ([1,3] shift of a group)
C/C=N\C1=CC1.O	59 ± 2	-24 ± 1  (loss of water)